Calculated reactions (gas phase, no zero-point energy; products apart; machine-learned potential)

reactant: CN1CC[N:1](C#[C:2]O)[CH:3]1[NH2:4]
product: CN(CC[N:1]=C=[CH:2]O)[CH:3]=[NH:4]
bonds: broken N1–C3, N4–H5; formed C2–H5
reaction energy: -14.8 ± 0.7 kcal/mol
barrier: 30.6 ± 0.7 kcal/mol

reactant: CN1CC[N:1](C#CO)[CH:2]1[NH2:3]
product: CN(CC[NH:1]C#CO)[CH:2]=[NH:3]
bonds: broken N1–C2, N3–H4; formed N1–H4
reaction energy: 1.4 ± 0.7 kcal/mol
barrier: 50.9 ± 0.7 kcal/mol

reactant: CN1CCN(C#[C:1][OH:2])C1N
product: CN1CC[N+](=C=[CH:1][O-:2])C1N
bonds: broken O2–H3; formed C1–H3
reaction energy: -10.9 ± 0.7 kcal/mol
barrier: 52.5 ± 0.7 kcal/mol


reactant: CCO[C@@H:1]([OH:2])[C@@:3](C)(C#[N:4])SN
product: CCO[CH:1]=[O:2].C[C:3](=C=[NH:4])SN
bonds: broken C1–C3, O2–H5; formed N4–H5
reaction energy: 24.0 ± 0.8 kcal/mol
barrier: 42.3 ± 0.8 kcal/mol

reactant: CCO[C@@H](O)[C@](C)(S[NH2:3])[C:1]#[N:2]
product: CCO[C@@H](O)[C@]1(C)S[NH:3][C:1]1=[NH:2]
bonds: broken N3–H4; formed C1–N3, N2–H4
reaction energy: 10.1 ± 0.8 kcal/mol
barrier: 76.9 ± 0.8 kcal/mol

reactant: CCO[C@@H]([OH:1])[C@@:2](C)([C:3]#N)[S:4][NH2:5]
product: CCO[C@H]1[O:1][C@:2]1(C)[S:4][C:3]#N.[NH3:5]
bonds: broken O1–H6, C2–C3, S4–N5; formed O1–C2, C3–S4, N5–H6
reaction energy: 25.7 ± 0.8 kcal/mol
barrier: 77.2 ± 0.8 kcal/mol


reactant: CC1=CN(O)[C:1]([CH3:2])([Cl:3])O1
product: CC1=CN(O)[C:1](=[CH2:2])O1.[ClH:3]
bonds: broken C1–Cl3, C2–H4; formed Cl3–H4
reaction energy: 20.4 ± 0.6 kcal/mol
barrier: 24.4 ± 0.6 kcal/mol

reactant: CC1=CN(O)[C:1](C)(Cl)[O:2]1
product: C/C(=C/[N+](O)=[C:1](\C)Cl)[O-:2]
bonds: broken C1–O2
reaction energy: 22.7 ± 0.7 kcal/mol
barrier: 29.1 ± 0.7 kcal/mol

reactant: CC1(Cl)O[C:1](C)=C[N:2]1[OH:3]
product: C[C@]1(Cl)O[C@@:1](C)([OH:3])C=[N:2]1
bonds: broken N2–O3; formed C1–O3
reaction energy: -46.5 ± 0.6 kcal/mol
barrier: 36.7 ± 0.7 kcal/mol

reactant: CC1=C[N:1]([OH:2])[C:3](C)(Cl)[O:4]1
product: CC(/C=[N:1]\[C:3](C)(Cl)[OH:2])=[O:4]
bonds: broken N1–O2, C3–O4; formed O2–C3
reaction energy: -31.6 ± 0.6 kcal/mol
barrier: 54.7 ± 2.1 kcal/mol

reactant: CC1(Cl)O[C:1](C)=CN1[OH:2]
product: C[C@]1(Cl)O[C@H:1](C)C=[N+]1[O-:2]
bonds: broken O2–H3; formed C1–H3
reaction energy: -1.0 ± 0.6 kcal/mol
barrier: 73.9 ± 0.6 kcal/mol